Calculated barriers for different R in [R]C=C=C with hydrogen fluoride (addition) (electronic energies, gas phase; relative to separate molecules; lowest routes found)

R = aminomethyl: C=C=CCN.F → C/C(F)=C/CN

R,barrier / kJ/mol,reaction energy / kJ/mol
acetamido,163 ± 2,-129 ± 2
trimethylsilyl,166 ± 2,-112 ± 2
benzyl,179 ± 3,-121 ± 3
aminomethyl,179 ± 2,-117 ± 2
isopropyl,182 ± 2,-109 ± 2
ethyl,182 ± 2,-119 ± 2
dimethylphosphino,184 ± 2,-111 ± 2
silyl,187 ± 2,-114 ± 2
H,193 ± 1,-120 ± 1
4-chlorophenyl,194 ± 3,-116 ± 3
difluoromethyl,194 ± 2,-119 ± 2
acetyl,206 ± 2,-104 ± 2
cyano,214 ± 2,-125 ± 2